Lowest calculated barriers found (gas phase, electronic energies; reactants and products apart; closed-shell steps only; from a machine-learned potential)

**CCC1(C)C=CN(C)NC1=S**

| product | barrier (eV) | reaction energy (eV) |
|---|---|---|
| CCC1(C)C=CN(C)N=C1S | 1.39 ± 0.03 | -0.02 ± 0.03 |
| CC[C@]1(C)C(=N)S[C@@H]1/C=N/C | 2.12 ± 0.09 | -0.13 ± 0.03 |
| CC/C(C)=C\C=N\C.N=C=S | 2.49 ± 0.03 | 0.11 ± 0.03 |

**CCC/C(S)=C/OC**

| product | barrier (eV) | reaction energy (eV) |
|---|---|---|
| C=C.C=C(S)COC | 2.65 ± 0.02 | 1.27 ± 0.02 |
| [CH2-]/[O+]=C\C(S)CCC | 2.89 ± 0.02 | 2.15 ± 0.02 |
| CC/C=C([S-])/C=[O+]\C.[H][H] | 3.10 ± 0.02 | 2.46 ± 0.02 |

**CC(=O)P1CCCC(N)C1=O**

| product | barrier (eV) | reaction energy (eV) |
|---|---|---|
| C=C=O.NC1CCCP=C1O | 1.88 ± 0.03 | 1.57 ± 0.03 |
| CC1(O)OC2=C(N)CCCP21 | 2.50 ± 0.03 | 1.06 ± 0.03 |
| CC(O)=P1=C([O-])C(=[NH2+])CCC1 | 2.69 ± 0.09 | 1.92 ± 0.09 |
| CC(=O)P1CCC[C@H]2N[C@]21O | 2.71 ± 0.03 | 0.88 ± 0.03 |
| CC(=O)/P=C/CCC(N)C=O | 3.04 ± 0.04 | 1.28 ± 0.03 |
| C=C(O)P1CCCC(N)C1=O | 3.08 ± 0.03 | 0.67 ± 0.03 |
| CCCP(C(C)=O)C(=O)C=N | 4.66 ± 0.04 | 0.81 ± 0.03 |

**CBC1=CCN1.CCOC=S**

| product | barrier (eV) | reaction energy (eV) |
|---|---|---|
| CCOCSB(C)C1=CCN1 | 0.28 ± 0.03 | -1.57 ± 0.03 |
| CC[O+]1CSC2CN=C2[BH-]1C | 1.11 ± 0.03 | -0.96 ± 0.03 |

**O=C(O)C=C1CC1**

| product | barrier (eV) | reaction energy (eV) |
|---|---|---|
| C=C1C=C(O)OC1 | 1.69 ± 0.01 | -0.15 ± 0.01 |
| OC(O)=CC1=CC1 | 2.20 ± 0.01 | 1.38 ± 0.01 |
| C=C(C=C=O)CO | 2.26 ± 0.01 | 0.27 ± 0.01 |
| C=C1CC1.O=C=O | 3.02 ± 0.01 | -0.09 ± 0.01 |
| O.O=C=CC1=CC1 | 3.04 ± 0.01 | 2.11 ± 0.01 |
| OC(O)=C=C1CC1 | 3.33 ± 0.01 | 1.92 ± 0.01 |

**C=CC(=C=S)SN(O)CC**

| product | barrier (eV) | reaction energy (eV) |
|---|---|---|
| C=C/C(C=S)=[S+]/N([O-])CC | 1.46 ± 0.03 | 0.62 ± 0.09 |
| CCN(O)SC1=CCC1=S | 1.50 ± 0.03 | 0.10 ± 0.03 |
| C=CC(=C=S)S/N=C/C.O | 2.24 ± 0.03 | -1.09 ± 0.03 |
| C=CC(S)=C=S.CCN=O | 2.31 ± 0.09 | 0.84 ± 0.03 |

**C=C1CC(S)=C1O**

| product | barrier (eV) | reaction energy (eV) |
|---|---|---|
| C=C1CC(S)C1=O | 2.92 ± 0.02 | -0.41 ± 0.02 |
| C=CCC(S)=C=O | 3.47 ± 0.02 | -0.31 ± 0.02 |
| CC1=CC(S)=C1O | 3.70 ± 0.02 | 1.55 ± 0.02 |
| OC1=C2CC2(S)C1 | 3.98 ± 0.02 | 2.07 ± 0.02 |

**C/N=C(C)\N=C\PC**

| product | barrier (eV) | reaction energy (eV) |
|---|---|---|
| C=N/C(C)=N\CPC | 1.35 ± 0.02 | 0.16 ± 0.02 |
| C/N=C(/C)N/C=P/C | 2.04 ± 0.03 | -0.02 ± 0.02 |
| CPC1N=C(C)N1C | 2.08 ± 0.02 | 0.30 ± 0.02 |
| C=C(/N=C/PC)NC | 2.87 ± 0.03 | 0.18 ± 0.02 |
| C/C=N/C.CPC#N | 3.60 ± 0.03 | 0.11 ± 0.02 |

**CBCC(=N)CNCNF**

| product | barrier (eV) | reaction energy (eV) |
|---|---|---|
| CBC/C(N)=C/NC=N.F | 1.85 ± 0.03 | -2.01 ± 0.03 |
| CBCC(=N)CNC=N.F | 2.18 ± 0.03 | -2.08 ± 0.03 |
| C=NF.CBCC(=N)CN | 2.22 ± 0.03 | 0.42 ± 0.03 |
| C=NCC(=N)CBC.NF | 2.94 ± 0.03 | 0.85 ± 0.03 |

**CP(C)C(C)(C)C(C)(N)ON**

| product | barrier (eV) | reaction energy (eV) |
|---|---|---|
| CC(=N)C(C)(C)P(C)C.NO | 1.99 ± 0.03 | 0.53 ± 0.03 |
| C.CP(C)C(C)(C)C(=N)ON | 3.93 ± 0.04 | 0.27 ± 0.03 |

**C=C(OC)C(N)(CS)OC**

| product | barrier (eV) | reaction energy (eV) |
|---|---|---|
| C=S.CO/C(C)=C(/N)OC | 1.70 ± 0.03 | 1.45 ± 0.03 |
| C=C(OC)C(N)(O)CSC | 3.59 ± 0.03 | -0.40 ± 0.03 |
| C=COC.COC(=N)CS | 3.80 ± 0.03 | 0.47 ± 0.03 |

**C[C@H]1C[C@H]2B[C@@H](N)O[C@@]12C**

| product | barrier (eV) | reaction energy (eV) |
|---|---|---|
| C[C@H]1C[C@H]2[BH2-][NH+]=CO[C@@]12C | 1.68 ± 0.03 | -0.88 ± 0.03 |
| C[C@H]1C[C@@H](BC=N)[C@@]1(C)O | 1.99 ± 0.03 | 0.23 ± 0.03 |